Calculated barriers (electronic energies, gas phase; relative to separate molecules; closed-shell steps only; from a machine-learned potential)

product, barrier (eV)

Start: C=C[C@](C)(Br)[C@](C)(P)CO
C/C=C(/C)Br.CC(=P)CO	2.14 ± 0.03
C[C@H]1OC[C@@](C)(P)[C@@]1(C)Br	2.45 ± 0.03
C[C@@]1(P)COCC[C@]1(C)Br	2.84 ± 0.03
C=C[C@](C)(Br)[C@@]1(C)CP1.O	2.90 ± 0.03  (loss of water)
C[C@]1(Br)CCP[C@]1(C)CO	3.74 ± 0.03
C=C[C@](C)(Br)[C@H](C)P.C=O	3.84 ± 0.03  (loss of formaldehyde)

---

Start: C=CC(=C)CC([O-])CC
C=C1[CH-]COC(CC)C1	0.60 ± 0.02  (ring closure (ring of 6))
[CH2-]/C=C1/COC(CC)C1	0.68 ± 0.02  (ring closure (ring of 5))
[CH2-]/C=C1\COC(CC)C1	0.75 ± 0.02  (ring closure (ring of 5))
[CH-]=C(C=C)CC(O)CC	0.88 ± 0.02  ([1,5] hydrogen shift)
C=CC(=C)[CH-]C(O)CC	1.41 ± 0.02  ([1,3] hydrogen shift)
C=CC(=C)[O-].C=CCC	2.00 ± 0.02

---

Start: CCC(N)C(=N)N
CC/C(N)=C(/[NH-])[NH3+]	3.41 ± 0.02  ([1,3] hydrogen shift)
CCC=N.N.[C-]#[NH+]	3.62 ± 0.02
CCCN.N#CN	4.54 ± 0.02

---

Start: CCC1CC=C1NC
C=C/C(=C/CC)NC	1.55 ± 0.02  (ring opening)
C=C/C(=C\CC)NC	1.71 ± 0.03  (ring opening)
C=C.CNC1=CCC1	2.55 ± 0.02  (loss of ethylene)
CCC1CC/C1=N/C	3.35 ± 0.02  ([1,3] hydrogen shift)

---

Start: C/C=C1/NN1C.FC#COCP
CC(C1=NN1C)/C(F)=C/OCP	1.13 ± 0.04  (addition)

---

Start: C/C=C(/CN)C(F)Cl
C=C/C(=C\F)CN.Cl	2.11 ± 0.02  (loss of hydrogen chloride)
CC(Cl)/C(=C\F)CN	2.12 ± 0.02  ([1,3] shift of a group)
C=C/C(=C/Cl)CN.F	2.62 ± 0.02  (loss of hydrogen fluoride)
C=C/C(=C\Cl)CN.F	2.96 ± 0.03  (loss of hydrogen fluoride)
C[C@H]1[C@H](N)[C@@H]1[C@@H](F)Cl	3.27 ± 0.02
CC[C@]1([C@H](F)Cl)CN1	3.43 ± 0.02